Calculated reactions, lowest barriers found (gas phase, electronic energies; relative to the pair in contact; products in contact)

From C=[N+]([O-])[O-].FC(F)CN=C=S

| product | reaction energy (kJ/mol) | barrier (kJ/mol) |
|---|---|---|
| C=[N+]([O-])O/C([S-])=N\CC(F)F | 20 ± 3 | 35 ± 3 |
| [O-]N([O-])CN(C#[S+])CC(F)F | 85 ± 3 | 120 ± 3 |
| C=[N+]([O-])OCC(F)F.N#C[S-] | -29 ± 3 | 127 ± 3 |
| C[N+](=O)[O-].F[C-](F)CN=C=S | 128 ± 3 | 142 ± 3 |
| C=N[O-].[O-]N(C#[S+])CC(F)F | 251 ± 9 | 318 ± 9 |

From C=[N+]([O-])[O-].FC(F)(F)Oc1ccccn1

| product | reaction energy (kJ/mol) | barrier (kJ/mol) |
|---|---|---|
| C[N+](=O)[O-].FC(F)(F)OC1=C=CC=C[N-]1 | 102 ± 4 | 116 ± 4 |